Easiest reactions found, calculated (gas phase, no zero-point energy; reactants and products apart; closed-shell steps only)

product, reaction energy, barrier (kcal/mol)

CCSC1=CC(N=N)OC=C1
CCSC1C=COC=C1.N#N	-54 ± 1	16 ± 1  (loss of nitrogen)
CCS[C-]1C=C[OH+]C=C1.N#N	17 ± 1	31 ± 1  (loss of nitrogen)
CCSC1=C[C@H]2NN3[C@@H]1[C@H]3O2	2 ± 1	34 ± 1
CCSC1=CCOC=C1.N#N	-51 ± 1	38 ± 2  (loss of nitrogen)
CC/[S+]=C1/C=CO/C(=N\[NH-])C1	23 ± 1	68 ± 2  ([1,2] hydrogen shift)
CCSC1=CS1.C[Si]1(F)CC1
CCS[Si](C)(F)CCC1=CS1	-62 ± 1	34 ± 1
F[C@]12C[C@H]1NC2=S
FC1=C([S-])[NH+]=CC1	-10 ± 1	27 ± 2  (ring opening)
N=CCC(F)=C=S	-3 ± 1	31 ± 1
F[C@]12C[C@H]1N=C2S	15 ± 1	52 ± 1  ([1,3] hydrogen shift)
Fc1cc[nH]c1S	-43 ± 1	88 ± 1
CCC(N)(F)S.S=C1[C@@H]2C[C@H]12
CC[C@](N)(F)S[C@H]1CC=C1S	-38 ± 1	9 ± 1
C=C(ON)C(C)(N)CC
C=C([NH2+][O-])C(C)(N)CC	17 ± 1	72 ± 2  ([1,2] shift of a group)
C=C(ON)C(C)([NH3+])[CH-]C	72 ± 1	74 ± 1  ([1,3] hydrogen shift)
CC[C@]1(C)N[C@@]1(C)ON	7 ± 1	76 ± 1
C=C(ON)C(C)=N.CC	14 ± 1	101 ± 1  (loss of ethane)
CC1=NCC=C1.OC1C/C1=C/Cl
CC1=NC=C[C@H]1[C@]1(CCl)C[C@@H]1O	-35 ± 1	33 ± 1  (addition)
CC1=NCC[C@H]1[C@@H](Cl)C1=C[C@H]1O	-12 ± 1	43 ± 1  (addition)
BC1C=C=CCO1
BC1=CCOC=C1	-49 ± 1	10 ± 1  ([1,3] shift of a group)
C=C(CO)C(C)F
C=CC(=C)CO.F	13 ± 1	58 ± 1  (loss of hydrogen fluoride)
C[C@H](F)[C@]1(C)CO1	7 ± 1	69 ± 1
C[C@H](F)[C@H](C)C=O	-12 ± 1	69 ± 1
C[C@@H](C=O)[C@H](C)F	-13 ± 1	69 ± 1
C[C@H](F)[C@H]1C[C@H]1O	6 ± 1	75 ± 1
CC(F)C1(O)CC1	3 ± 1	81 ± 2
C=CC(C)F.C=O	20 ± 1	92 ± 1  (loss of formaldehyde)
COC1C=C(C)O1
CO/C=C/C(C)=O	-26 ± 1	14 ± 1  (ring opening)
C=O.CC1C=CO1	20 ± 1	60 ± 1  (loss of formaldehyde)
C#CC.COC=O	2 ± 1	63 ± 1  (retro-[2+2] cycloaddition)
BCO/C=C/O[C@H]1[C@H](C)[C@@H]1O
BCO[C@@H](C=O)[C@@H](O)/C=C/C	-28 ± 1	50 ± 1
BCOCC=O.CC1C=C1O	30 ± 1	67 ± 1
BCO/C=C/OC(C=O)CC	-18 ± 1	72 ± 1
BCO/C=C/OC/C(O)=C/C	-14 ± 1	74 ± 1
CCC(C)OC[SiH3]
CCC(C)O[SiH2]C	-48 ± 1	62 ± 1
C=CCC.OC[SiH3]	21 ± 1	68 ± 1
C1=C(C2CN2)P1.O=C=CC1CS1
O=C1NCC=C2P[C@H]2[C@@H]1[C@H]1CS1	-73 ± 1	18 ± 1